Easiest reactions found, calculated (electronic energies, gas phase; products apart; closed-shell steps only)

reactant: C[C@H](N)O[C@](C)(O)C(=O)Cl
product: CC(=O)C(=O)Cl.CC(N)O
barrier: 48.8 ± 0.7 kcal/mol
reaction energy: 15.1 ± 0.7 kcal/mol

reactant: C[C@H](N)O[C@](C)(O)C(=O)Cl
product: C=C(OC(C)N)C(=O)Cl.O
barrier: 72.2 ± 0.7 kcal/mol
reaction energy: 19.0 ± 0.7 kcal/mol

reactant: C[C@H](N)O[C@](C)(O)C(=O)Cl
product: C.CC(N)OC(=O)C(=O)Cl
barrier: 92.2 ± 0.7 kcal/mol
reaction energy: 4.8 ± 0.7 kcal/mol

---

reactant: C/C(N)=C(/N)OCO
product: C=O.CC(N)C(N)=O
barrier: 21.3 ± 0.6 kcal/mol
reaction energy: -11.2 ± 0.6 kcal/mol

reactant: C/C(N)=C(/N)OCO
product: CC(N)=C=N.OCO
barrier: 63.6 ± 0.6 kcal/mol
reaction energy: 26.3 ± 0.6 kcal/mol

reactant: C/C(N)=C(/N)OCO
product: CC(=N)C(=N)OCO.[H][H]
barrier: 71.8 ± 0.6 kcal/mol
reaction energy: 17.0 ± 0.6 kcal/mol

---

reactant: CC[C@](C)(S)[C@@H](C)Br
product: CC[C@@H](C)[C@](C)(S)Br
barrier: 62.8 ± 0.6 kcal/mol
reaction energy: 4.2 ± 0.6 kcal/mol

reactant: CC[C@](C)(S)[C@@H](C)Br
product: CCC(S)(Br)C(C)C
barrier: 68.1 ± 0.6 kcal/mol
reaction energy: 3.6 ± 0.6 kcal/mol

reactant: CC[C@](C)(S)[C@@H](C)Br
product: C=C(CC)C(C)Br.S
barrier: 69.6 ± 0.6 kcal/mol
reaction energy: 20.7 ± 0.6 kcal/mol

reactant: CC[C@](C)(S)[C@@H](C)Br
product: C/C=C(\C)C(C)Br.S
barrier: 70.2 ± 0.6 kcal/mol
reaction energy: 18.9 ± 0.6 kcal/mol

reactant: CC[C@](C)(S)[C@@H](C)Br
product: C/C=C(/C)C(C)Br.S
barrier: 73.1 ± 0.6 kcal/mol
reaction energy: 19.4 ± 0.6 kcal/mol

reactant: CC[C@](C)(S)[C@@H](C)Br
product: CC.CC(=S)C(C)Br
barrier: 76.1 ± 0.6 kcal/mol
reaction energy: 19.8 ± 0.6 kcal/mol

reactant: CC[C@](C)(S)[C@@H](C)Br
product: CCBr.CCC(C)=S
barrier: 78.5 ± 0.6 kcal/mol
reaction energy: 19.6 ± 0.6 kcal/mol

reactant: CC[C@](C)(S)[C@@H](C)Br
product: CC(Br)C(C)(C)CS
barrier: 93.5 ± 0.6 kcal/mol
reaction energy: -0.1 ± 0.6 kcal/mol

reactant: CC[C@](C)(S)[C@@H](C)Br
product: Br.CCC(C)C(C)=S
barrier: 95.1 ± 0.6 kcal/mol
reaction energy: 16.8 ± 0.6 kcal/mol

---

reactant: CO/C(C)=C(\N[SiH3])OC
product: CO.COC(C)=C=N[SiH3]
barrier: 57.9 ± 0.6 kcal/mol
reaction energy: 29.9 ± 0.6 kcal/mol

reactant: CO/C(C)=C(\N[SiH3])OC
product: COC(C)(C)C(=O)N[SiH3]
barrier: 63.4 ± 0.6 kcal/mol
reaction energy: -40.5 ± 0.6 kcal/mol

reactant: CO/C(C)=C(\N[SiH3])OC
product: COC(=N)C(C)(C)O[SiH3]
barrier: 66.9 ± 0.6 kcal/mol
reaction energy: -36.3 ± 0.6 kcal/mol

reactant: CO/C(C)=C(\N[SiH3])OC
product: C=C=C(N[SiH3])OC.CO
barrier: 81.3 ± 0.6 kcal/mol
reaction energy: 32.4 ± 0.7 kcal/mol

---

reactant: C=C=C1C=C(C)CCN1
product: C=CC1=NCCC(C)=C1
barrier: 48.1 ± 0.6 kcal/mol
reaction energy: -18.9 ± 0.6 kcal/mol

reactant: C=C=C1C=C(C)CCN1
product: C=CC1=CC(C)=CCN1
barrier: 65.7 ± 0.6 kcal/mol
reaction energy: -16.4 ± 0.6 kcal/mol

reactant: C=C=C1C=C(C)CCN1
product: C=C=C1NCC[C@H]2C[C@@H]12
barrier: 74.6 ± 2.1 kcal/mol
reaction energy: 14.7 ± 0.6 kcal/mol

reactant: C=C=C1C=C(C)CCN1
product: C=CC1=CC(=C)CCN1
barrier: 76.3 ± 0.6 kcal/mol
reaction energy: -17.8 ± 0.6 kcal/mol

---

reactant: C/[O+]=C(/O)CCCO
product: C[OH+]C(=O)CCCO
barrier: 47.5 ± 0.3 kcal/mol
reaction energy: 20.3 ± 0.3 kcal/mol